Isomers, calculated energies in kJ/mol (gas phase, no zero-point energy; best shapes found; ±2 kJ/mol)

CC1CCB(O)O1  0
OB1CCCCO1  4
CC/C=C\B(O)O  34
C=CCCB(O)O  42

CC(=O)CCB(O)O  0
O=CCCCB(O)O  38
OC/C=C\CB(O)O  81
OC/C=C/CB(O)O  88
OB(O)CCC1CO1  125

CCC(O)/C=C(\C)F  0
CCC(O)/C(C)=C/F  7
CC[C@H]1O[C@@]1(C)CF  47

CC(=O)CCCC(=O)O  0
C=C(O)CCCC(=O)O  47
CC1=CCCC(O)(O)O1  60
CC(=O)CCC=C(O)O  96

CC1=C(C)C(C)C=NC1  0
C=C(C)/C(C)=N/C=C\C  59
C=C(C)/C(C)=N\C=C\C  73
C=C/C=N\C(C)=C(C)C  78
C=C(C)[C@]1(C)N=C[C@@H]1C  102

CP1CCCCC1  0
CC1CCP(C)C1  4
C=CCCP(C)C  82

CCc1ccc(OC)cc1  0
COC1C=CC2(C=C1)CC2  177
CCC1=CCC(OC)=C=C1  290

CC(C)C(C)P=S  0
CCC(C)CP=S  1
C[C@H]1CP(S)[C@@H]1C  2
C=C(C)C(C)PS  33

ClC#Cc1cc[nH]c1  0
ClC#CC1=CC=NC1  60
N=C1C=C(C#CCl)C1  154
N=C1C=CC1C#CCl  176
ClC#C/C=C/C1C=N1  240
ClC1=C=C2C=CC2N1  286
ClC#CC1=C[C@H]2N[C@@H]12  297

C/N=C(Br)/N=C/N  0
NC1N=C(Br)CN1  1
N/C=N/C1(Br)CN1  74
N=CNC1(Br)CN1  95
C=[NH+][C-](Br)/N=C/N  145